Calculated reaction energies (electronic energies, gas phase; products in contact)

reaction, reaction energy (kJ/mol)
NC(=O)CS(=O)[O-]>>N=C([O-])CS(=O)O,112 ± 2
NC(=O)CS(=O)[O-]>>N=C(O)CS(=O)[O-],36 ± 2
NC(=O)CS(=O)[O-]>>N/C([O-])=C\S(=O)O,103 ± 2
COCCS(=O)[O-]>>COC/C=S(\[O-])O,134 ± 2
COCCS(=O)[O-]>>COC/C=S(/[O-])O,135 ± 2
COCCS(=O)[O-]>>C=COC.[O-]SO,133 ± 2
COCCS(=O)[O-]>>C[O-].O=S1CCO1,207 ± 2
COCCS(=O)[O-]>>COS(=O)CC[O-],133 ± 2
COCCS(=O)[O-]>>C=S([O-])OCOC,154 ± 2
O=C(O)CCS(=O)[O-]>>O=S(O)C/C=C(\[O-])O,114 ± 2
O=C(O)CCS(=O)[O-]>>O=S(O)C/C=C(/[O-])O,131 ± 2
O=C(O)CCS(=O)[O-]>>O=C1CCS(=O)O1.[OH-],213 ± 2
CSCS(=O)[O-]>>CS/C=S(\[O-])O,126 ± 2
CSCS(=O)[O-]>>CS/C=S(/[O-])O,129 ± 2
CSCS(=O)[O-]>>C=O.CSS[O-],120 ± 2
CSCS(=O)[O-]>>COS(=O)C[S-],79 ± 2
CSCS(=O)[O-]>>C[S-].O=S1CO1,186 ± 2
N#Cc1ccc(CS(=O)[O-])cc1>>N#Cc1ccc([CH-]S(=O)O)cc1,86 ± 4
N#Cc1ccc(CS(=O)[O-])cc1>>C=S=O.N#Cc1ccc([O-])cc1,110 ± 4
N#Cc1ccc(CS(=O)[O-])cc1>>N#Cc1[c-]cc(CS(=O)O)cc1,218 ± 4
N#Cc1ccc(CS(=O)[O-])cc1>>N#Cc1ccc2c(c1)OS(=O)[CH-]2.[H][H],172 ± 4
N#Cc1ccc(CS(=O)[O-])cc1>>N#CC1=CC/C(=C\S(=O)[O-])C=C1,149 ± 4
O=S([O-])CC1CC1>>C=CC[CH2-].O=S=O,178 ± 9
O=S([O-])CC1CC1>>[O-]/S(O)=C\C1CC1,148 ± 2
O=S([O-])CC1CC1>>[O-]/S(O)=C/C1CC1,149 ± 2
O=S([O-])CC1CC1>>[CH2-]C1COS(=O)C1,187 ± 2
O=S([O-])CC1CC1>>O=S(O)CC1[CH-]C1,230 ± 2
O=S([O-])CS>>O=S(O)C[S-],-1 ± 1
O=S([O-])CS>>[O-]/S(O)=C\S,139 ± 2
O=S([O-])CS>>[O-]/S(O)=C/S,135 ± 1
O=S([O-])CS>>O=S1CO1.[SH-],159 ± 2
O=S([O-])CC(F)(F)F>>[O-]/S(O)=C/C(F)(F)F,117 ± 2
O=S([O-])CC(F)(F)F>>[O-]/S(O)=C\C(F)(F)F,117 ± 2
O=S([O-])CC(F)(F)F>>C=C(F)F.O=S([O-])F,22 ± 2